Easiest reactions found, calculated (electronic energies, gas phase; products apart; closed-shell steps only; from a machine-learned potential, ±0.03 eV)

# N[C@H]1CO[C@](F)(Br)[C@H]1N
→ N[C@@H](CBr)[C@H](N)C(=O)F: barrier 2.50 eV; ΔE -0.49 eV
→ N[C@H]1[C@@H]([NH3+])[CH-]O[C@]1(F)Br: barrier 3.01 eV; ΔE 2.83 eV  ([1,3] hydrogen shift)
→ N/C(=C(/F)Br)C(N)CO: barrier 4.12 eV; ΔE 0.76 eV
→ N=CCOC(F)(Br)CN: barrier 4.27 eV; ΔE 0.64 eV
→ N=CC(F)(Br)OCCN: barrier 4.47 eV; ΔE 0.77 eV
→ CO[C@](F)(Br)[C@@H](N)C=N: barrier 4.61 eV; ΔE 0.64 eV

# CN(CCN)CCS
→ C=CS.CNCCN: barrier 2.79 eV; ΔE 0.81 eV
→ C=CN(C)CCS.N: barrier 3.18 eV; ΔE 0.38 eV  (loss of ammonia)
→ C=N.CN(C)CCS: barrier 4.60 eV; ΔE 0.92 eV

# C=C/C=C(\C(Cl)C[SiH3])C1CC1
→ Cl[C@H]1C[SiH2]CC=C[C@@H]1C1CC1: barrier 2.02 eV; ΔE -0.90 eV
→ [SiH3][C@H]1CCC=C(C2CC2)[C@H]1Cl: barrier 4.34 eV; ΔE -0.80 eV
→ C/C=C/C1([C@H](Cl)C[SiH3])[C@H]2C[C@@H]21: barrier 4.62 eV; ΔE 0.87 eV

# CC(=O)NC(Cl)Cl
→ CC(=O)/N=C\Cl.Cl: barrier 1.63 eV; ΔE 0.81 eV  (loss of hydrogen chloride)
→ CC(=O)/N=C/Cl.Cl: barrier 1.72 eV; ΔE 0.87 eV  (loss of hydrogen chloride)
→ C/C(O)=N\C(Cl)Cl: barrier 1.98 eV; ΔE 0.53 eV  ([1,3] hydrogen shift)
→ C=C=O.Cl.N=CCl: barrier 2.33 eV; ΔE 2.09 eV
→ C=C(O)NC(Cl)Cl: barrier 2.99 eV; ΔE 1.02 eV  ([1,3] hydrogen shift)
→ CC(=N)OC(Cl)Cl: barrier 3.43 eV; ΔE 0.73 eV  ([1,3] shift of a group)
→ C=C=O.NC(Cl)Cl: barrier 3.44 eV; ΔE 1.62 eV  (loss of ketene)
→ C.O=C=NC(Cl)Cl: barrier 3.77 eV; ΔE 0.81 eV  (loss of methane)

# C/C(=C\CF)C(C)(S)S
→ CC(=S)/C(C)=C/CF.S: barrier 1.90 eV; ΔE 0.46 eV  (loss of hydrogen sulfide)
→ C[C@@]1(CCF)S[C@]1(C)S: barrier 2.23 eV; ΔE -0.32 eV
→ C[C@]1(S)S[C@]1(C)CCF: barrier 2.27 eV; ΔE -0.28 eV
→ C=CC(C)(F)C(C)(S)S: barrier 2.62 eV; ΔE -0.16 eV  ([1,3] shift of a group)
→ C=CC(=C)C(C)(S)S.F: barrier 2.64 eV; ΔE 0.51 eV  (loss of hydrogen fluoride)
→ C=C=C(C)C(C)(S)S.F: barrier 3.23 eV; ΔE 0.88 eV  (loss of hydrogen fluoride)

# CSC(=O)C(=C=O)CO
→ CSC(=O)/C(C=O)=C\O: barrier 2.58 eV; ΔE -0.09 eV  ([1,3] hydrogen shift)
→ CS/C(O)=C1/COC1=O: barrier 3.00 eV; ΔE 0.35 eV
→ CSC(=O)C1COC1=O: barrier 3.07 eV; ΔE -0.37 eV
→ CS/C(O)=C1\C(=O)C1O: barrier 3.08 eV; ΔE 2.12 eV
→ C=O.CSC(=O)C=C=O: barrier 3.14 eV; ΔE 0.91 eV  (loss of formaldehyde)
→ CSC(=O)C1=C(O)OC1: barrier 3.21 eV; ΔE 0.62 eV